Lowest calculated barriers found (gas phase, no zero-point energy; products apart; closed-shell steps only; from a machine-learned potential, ±0.8 kcal/mol)

Reactant: N#Cc1ccc([C@H]2CC[C@H](N)C2)cc1
Product: CCC(CC=N)c1ccc(C#N)cc1
Barrier: 98.2 kcal/mol
Reaction energy: 9.4 kcal/mol

---

Reactant: CS(=O)(=O)[C@H]1CC[C@@H](F)C1
Product: C=S(=O)(O)C1CCC(F)C1
Barrier: 64.2 kcal/mol
Reaction energy: 44.9 kcal/mol

Reactant: CS(=O)(=O)[C@H]1CC[C@@H](F)C1
Product: C=CC(F)CC=S(C)(=O)O
Barrier: 97.8 kcal/mol
Reaction energy: 63.4 kcal/mol

---

Reactant: CC(=S)C(=S)C1(CCO)CC1
Product: CC(=S)C1SOCCC12CC2
Barrier: 61.8 kcal/mol
Reaction energy: 2.3 kcal/mol

Reactant: CC(=S)C(=S)C1(CCO)CC1
Product: C=C(S)C(=S)C1(CCO)CC1
Barrier: 62.3 kcal/mol
Reaction energy: 7.0 kcal/mol

Reactant: CC(=S)C(=S)C1(CCO)CC1
Product: CC=S.S=C1OCCC12CC2
Barrier: 77.5 kcal/mol
Reaction energy: 3.9 kcal/mol

Reactant: CC(=S)C(=S)C1(CCO)CC1
Product: C=O.CC(=S)C(=S)C1(C)CC1
Barrier: 94.7 kcal/mol
Reaction energy: 19.1 kcal/mol